Calculated reactions (gas phase, electronic energies; machine-learned potential)

C=C(C[SiH](CC)[N:2]=[CH2:1])C[PH2:3]>>C=C1C[SiH](CC)[NH:2][CH2:1][PH:3]C1
broken P3–H4; formed C1–P3, N2–H4
activation energy 1.65 ± 0.09 eV   ΔE -0.93 ± 0.03 eV

CC[SiH](CC(=[CH2:3])[CH2:4]P)[N:2]=[CH2:1]>>CC[SiH]1C/C(=[CH:4]\P)[CH2:3][CH2:1][NH:2]1
broken C4–H5; formed C1–C3, N2–H5
activation energy 1.69 ± 0.03 eV   ΔE -0.96 ± 0.03 eV

C=N[SiH](CC)C[C:1](C[PH2:3])=[CH2:2]>>C=N[Si@H](CC)C[C@@:1]1([CH3:2])C[PH:3]1
broken P3–H4; formed C1–P3, C2–H4
activation energy 2.47 ± 0.09 eV   ΔE -0.11 ± 0.03 eV

C=N[SiH](C[CH3:1])C[C:2](CP)=[CH2:3]>>C=N[Si@@H]1C[CH2:1][C@:2](CP)([CH3:3])C1
broken C1–H4; formed C1–C2, C3–H4
activation energy 4.13 ± 0.03 eV   ΔE -0.59 ± 0.03 eV